Calculated relative energies of isomers, kcal/mol (gas phase, electronic energies; best shapes found; ±0.6 kcal/mol)

BO[C@]1(Br)CN[C@@H](C)C1 ≈ CC1C/C(=[O+]/[BH2-]Br)CN1 < BO[C@@H]1[C@H](Br)CN[C@H]1C < BOC(Br)(CN)CC=C
0, 0, 1, 12